Calculated reactions, lowest barriers found (gas phase, electronic energies; reactants and products apart; closed-shell steps only)

Reactions of C=CN(C)C.COC(=O)/C=C\CCl
- COC(=O)[C@@H]1[C@H](CCl)C[C@H]1N(C)C: activation energy 27.9 ± 0.9 kcal/mol, ΔE -21.6 ± 0.9 kcal/mol  ([2+2] cycloaddition)
- COC(=O)[C@@H](/C=C/Cl)[C@@H](C)N(C)C: activation energy 29.6 ± 0.9 kcal/mol, ΔE -18.5 ± 0.9 kcal/mol  (addition)

* * *

Reactions of C=CC(=O)OC.C=CN(C)C
- C=C(C/C=C(\O)OC)N(C)C: activation energy 54.6 ± 0.8 kcal/mol, ΔE -0.7 ± 0.8 kcal/mol  (addition)
- C#CN(C)C.CCC(=O)OC: activation energy 61.9 ± 0.8 kcal/mol, ΔE 16.9 ± 0.8 kcal/mol
- CO/C(O)=C\C/C=C/N(C)C: activation energy 71.4 ± 0.8 kcal/mol, ΔE 4.8 ± 0.8 kcal/mol  (addition)
- C=C(CCC(=O)OC)N(C)C: activation energy 85.1 ± 0.8 kcal/mol, ΔE -24.4 ± 0.8 kcal/mol  (addition)
- C=C(CCN(C)C)C(=O)OC: activation energy 97.1 ± 0.8 kcal/mol, ΔE -20.8 ± 0.8 kcal/mol  (addition)

* * *

Reactions of C=CN(C)C.COC(=O)/C=C/CF
- COC(=O)C(C[C]N(C)C)CCF: activation energy 62.6 ± 0.9 kcal/mol, ΔE 8.3 ± 0.9 kcal/mol  (addition)
- C=C(C(/C=C(/O)OC)CF)N(C)C: activation energy 91.3 ± 0.9 kcal/mol, ΔE 4.5 ± 0.9 kcal/mol  (addition)

* * *

Reactions of C=CN(C)C.COC(=O)/C=C/C1CO1
- C/N=C/C[C@@H](C(=O)OC)[C@@H](C)[C@@H]1CO1: activation energy 72.8 ± 2.2 kcal/mol, ΔE -31.9 ± 1.0 kcal/mol